Calculated reaction energies (gas phase, no zero-point energy; relative to the pair in contact; machine-learned potential, ±1.8 kJ/mol)

reaction, reaction energy (kJ/mol)
CC#CC=[NH2+].N >> CC#CC(N)[NH3+]  -15